Computed reactions, easiest found (gas phase, no zero-point energy; relative to separate molecules)

From CS.CSC1C=CCC1

| product | barrier (kcal/mol) | reaction energy (kcal/mol) | kind |
|---|---|---|---|
| CS[C@@H]1CC[C@@H](SC)C1 | 52.0 ± 2.1 | -20.9 ± 0.6 | addition |

From CS.FC1C=CCC1

| product | barrier (kcal/mol) | reaction energy (kcal/mol) | kind |
|---|---|---|---|
| CS[C@@H]1CC[C@@H](F)C1 | 42.7 ± 0.6 | -22.8 ± 0.6 | addition |
| CS[C@@H]1CCC[C@H]1F | 45.2 ± 0.6 | -22.3 ± 0.6 | addition |